Loss of hydrogen bromide, calculated (electronic energies, gas phase; products apart; closed-shell steps only; ±2 kJ/mol)

barrier, reaction energy in kJ/mol
CC(C)=C1CCOC1Br → Br.C=C(C)C1=COCC1: 129, 82
C=CC(C)(/C=C(/Br)NN)OC → Br.C=CC(C)(C=C=NN)OC: 154, 90
C[C@H]1NC(=O)[C@@]1(S)Br → Br.CC1NC(=O)C1=S: 193, 76
C=C(C)CC(C)(Cl)Br → Br.C=C(C)/C=C(\C)Cl: 207, 73
CCN(N)CCBr → Br.C=CN(N)CC: 237, 68
C[C@H](Br)[C@@](C)(O)ON → Br.C=CC(C)(O)ON: 249, 101